Lowest calculated barriers found (gas phase, no zero-point energy; products apart; closed-shell steps only)

Start: CO[C@]1(C)COO[C@@H]1F

| product | reaction energy (kcal/mol) | barrier (kcal/mol) | kind |
|---|---|---|---|
| COC(C)(CO)C(=O)F | -68.4 ± 0.6 | 41.6 ± 2.1 |  |

Start: O=COC(Cl)CP

| product | reaction energy (kcal/mol) | barrier (kcal/mol) | kind |
|---|---|---|---|
| O=CCP.O=CCl | +19.7 ± 0.5 | 44.6 ± 0.5 |  |
| O=CO.P/C=C/Cl | +16.7 ± 0.5 | 52.9 ± 0.5 | loss of formic acid |
| Cl.O=CO/C=C/P | +22.2 ± 0.5 | 53.3 ± 0.5 | loss of hydrogen chloride |
| O[C@H]1O[C@H](Cl)CP1 | +2.5 ± 0.5 | 58.0 ± 0.5 |  |
| O=COC(P)CCl | +3.5 ± 0.5 | 63.2 ± 0.5 |  |